Isomers by computed energy, kcal/mol (gas phase, no zero-point energy; best shapes found; ±0.8 kcal/mol)

| isomer | energy |
|---|---|
| C/C(C#N)=C1/CC(C)C=CN1 | 0.0 |
| CC1=CC=N[C@@H]([C@H](C)C#N)C1 | 3.0 |
| C[C@H]1C=CN=C([C@H](C)C#N)C1 | 5.1 |
| C[C@@H]1C=C([C@H](C)C#N)N=CC1 | 5.6 |
| C[C@H]1[C@H]2C=N[C@@H]([C@H](C)C#N)[C@@H]12 | 17.1 |
| C=C(/N=C\C=C\C)C(C)C#N | 24.8 |

---

| isomer | energy |
|---|---|
| C1CN2CCC(C2)O1 | 0.0 |
| C=CN1CCC(O)C1 | 0.9 |
| OCCN1C=CCC1 | 2.7 |
| CC1CCN=CCO1 | 4.0 |
| OCCN1CC=CC1 | 7.0 |